Calculated relative energies of isomers, eV (electronic energies, gas phase; best shapes found; from a machine-learned potential, ±0.03 eV)

isomer,energy
COCC(Cl)CCC(C)=O,0.00
COCC(Cl)C/C=C(/C)O,0.52
C=C(O)CCC(Cl)COC,0.59